Loss of methane: 25 computed examples (gas phase, no zero-point energy; products apart; closed-shell steps only; from a machine-learned potential)

barrier, reaction energy in kcal/mol
- CC(N)C(=O)O → C.[NH2+]=CC(=O)[O-]: 71.8 ± 0.4, +39.1 ± 0.4
- CO[C@@H]1C[C@@H]1CC(=O)O → C.O=CC/C=C/C(=O)O: 72.3 ± 0.4, -7.7 ± 0.4
- CC(=O)CCCN → C.O=C1CCCN1: 73.4 ± 0.5, -8.4 ± 0.5
- CC(=O)CCC(N)F → C.O=C1CCC(F)N1: 79.2 ± 0.6, -6.2 ± 0.6
- CCC/C(CC)=C(\Cl)CN → C.C=C(CCC)/C(Cl)=C/N: 81.3 ± 0.7, +11.7 ± 0.7
- CC(N)[Si](C)(C)C → C.CC1N[Si]1(C)C: 82.7 ± 0.5, +26.0 ± 0.5
- CC=C=C(N)C(C)N → C.C#CC(=N)C(C)N: 84.3 ± 0.6, +18.5 ± 0.6
- CC(=O)N[C@@H]1C[C@H]1C#N → C.N#C[C@@H]1C[C@H]1N=C=O: 85.1 ± 0.6, +16.3 ± 0.6
- CC(N)N → C.N=CN: 85.2 ± 2.0, +7.1 ± 0.3
- CC(N)N(C)C → C.CN(C)C=N: 85.2 ± 2.0, +5.3 ± 0.4
- CC(=O)NC1CC1 → C.O=C=NC1CC1: 85.4 ± 0.5, +15.5 ± 0.5
- CCC(C)(NC)NS → C.CC/C(=N\C)NS: 86.2 ± 2.1, +10.3 ± 0.6
- CC(=O)NCC(N)C1CC1 → C.NC(CN=C=O)C1CC1: 86.8 ± 0.7, +16.4 ± 0.7
- CC(=O)NC(N)Cc1cccs1 → C.NC(Cc1cccs1)N=C=O: 88.9 ± 0.8, +17.3 ± 0.8
- CC(C)(O)CBr → C.CC(=O)CBr: 88.9 ± 0.4, +12.3 ± 0.4
- CC(=O)CC(C)N → C.CC(=O)CC=N: 89.5 ± 2.1, +18.6 ± 0.5
- CCCCC(C)(N)CO → C.CCCCC(=N)CO: 90.2 ± 2.1, +13.2 ± 0.6
- CC[C@@H](OC)[C@H](F)CCN → C.CCC(=O)C(F)CCN: 90.2 ± 2.1, -5.1 ± 0.7
- CC(=O)CC(N)P(C)C → C.CP(C)C(N)C=C=O: 91.2 ± 0.6, +26.1 ± 0.6
- CC(=O)N[C@@H]1C[C@@H]1C(C)=O → C.CC(=O)N1C(=O)[C@H]2C[C@H]21: 92.2 ± 0.7, +25.2 ± 0.7
- CC(=O)CC(N)CS → C.O=C1CC(CS)N1: 92.5 ± 0.6, +11.3 ± 0.6
- CC(N)Oc1ccccc1 → C.N=COc1ccccc1: 93.4 ± 2.1, +15.1 ± 0.7
- C[Si](C)(C)C1CC1 → C.C=[Si](C)C1CC1: 94.2 ± 0.5, +51.4 ± 0.5
- C/C(F)=C/C(C)(N)F → C.C/C(F)=C/C(=N)F: 106.7 ± 0.6, +13.5 ± 0.6
- CC(C)N → C.C=CN: 109.6 ± 0.3, +18.8 ± 0.3